Ring opening: 14 computed examples (gas phase, electronic energies; closed-shell steps only)

barrier, reaction energy in eV
C=C(C)C(=O)CCC1=C2[CH-][NH+]21>>C=C(C)C(=O)CCC1=C=CN1  0.14 ± 0.10  -0.55 ± 0.10
CPC1=C(N)S1>>CPC([S-])=C=[NH2+]  0.45 ± 0.02  +0.09 ± 0.02
CC1=N[C@@]2(O)C[C@@]12N>>CC1=C(N)CC(O)=N1  0.49 ± 0.03  -2.43 ± 0.02
CC1(C)CC2=C1C(N=S)C2>>C=C1CC(C)(C)/C1=C\N=S  0.78 ± 0.09  -2.03 ± 0.09
SCC1=CCO1>>C=CC(=O)CS  1.19 ± 0.02  -1.16 ± 0.02
CC1(C)CC2=C1C(N=S)C2>>C=C1CC(N=S)C1=C(C)C  1.32 ± 0.09  -1.74 ± 0.09
CC12CCSC1=CNO2>>CC1=C(/C=[NH+]\[O-])SCC1  1.34 ± 0.03  +0.01 ± 0.03
CNCS/C(N)=N/C1=CC1>>C=C[C]/N=C(/N)SCNC  1.43 ± 0.03  +0.46 ± 0.03
CC1(S)N=C[SiH2]1>>C/C(S)=N/C=[SiH2]  1.48 ± 0.02  +0.54 ± 0.02
CC1=C([C@@H](N)C#N)[C@@H](Cl)C1>>C=C(C)/C(=C/Cl)C(N)C#N  1.54 ± 0.03  -0.01 ± 0.03
OC[Si@@H]1C[C@@H]1O>>OC[SiH-]CC=[OH+]  1.80 ± 0.09  +0.56 ± 0.02
CC1NNSN=C1C=N>>CC([NH+]=N)/C(C=N)=N\[S-]  1.80 ± 0.09  +1.20 ± 0.03
C[C@@H](Cl)[C@@]1(O)CS1>>[CH2-]/[S+]=C(\O)C(C)Cl  2.48 ± 0.09  +1.70 ± 0.02
C=C1NC(C)(N)C(=N)O1>>C=C([NH-])OC(=N)C(C)=[NH2+]  2.71 ± 0.09  +2.58 ± 0.09